Loss of methanol, calculated (electronic energies, gas phase; products apart; closed-shell steps only; from a machine-learned potential, ±3 kJ/mol)

(barrier, reaction energy; kJ/mol)
- COC(C)(S)C(C)=O → CC(=O)C(C)=S.CO: 162, +61
- COP(O)[C@@]1(C)C[C@@H]1C → CO.C[C@H]1C[C@]1(C)P=O: 163, +141
- COC(C)(O)OC#CC(C)C → CC(=O)OC#CC(C)C.CO: 192, +26
- COC1(PC)CCC=N1 → C/P=C1\CCC=N1.CO: 229, +56
- CCCPC(Br)(OC)OC → CCC/P=C(\Br)OC.CO: 258, +94
- COC(=N)C(C)(NS)PO → CC(C#N)(NS)PO.CO: 269, +59
- CO[C@@](C)(CCS)[C@](C)(P)Br → C=C(CCS)C(C)(P)Br.CO: 269, +69
- COC(C)(O)OC#CC(C)C → C=C(O)OC#CC(C)C.CO: 318, +127
- CN[SiH](CO)N(C)N → C/N=[SiH]\N(C)N.CO: 329, +185
- COC1=NCOC(OC)C1 → CO.COC1C=C=NCO1: 365, +311